Calculated relative energies of isomers, kcal/mol (gas phase, no zero-point energy; best shapes found; from a machine-learned potential)

C#CC(F)/C=N/O  0.0
C=NOC=C=CF  10.3 ± 0.5
C#CC(F)CN=O  14.5 ± 0.5
O=NCC=C=CF  15.9 ± 0.5

CC(=O)CO  0.0
C/C(O)=C/O  9.8 ± 0.2
C=C(O)CO  13.1 ± 0.2
OC1(O)CC1  18.8 ± 0.2
CC1(O)CO1  20.2 ± 0.2

FC1=C=CNS1  0.0
N=C(S)C#CF  3.5 ± 0.4
FC#C/C=[NH+]/[S-]  19.9 ± 0.4
FC#CC1NS1  25.1 ± 0.4
FC1=C2SC2N1  34.7 ± 0.4
FC1=[C-]C2S[NH+]12  76.3 ± 0.5

O=C(O)CCC(=O)CCl  0.0
O=C(O)C/C=C(\O)CCl  7.4 ± 0.6
OC1(O)CC=C(CCl)O1  17.6 ± 0.6
O=C(CCl)C1CC1(O)O  34.8 ± 0.6

C/C=C(/C)C(=S)CCC  0.0
C=C/C(C)=C(\S)CCC  1.0 ± 0.6
C=C[C@]1(C)S[C@H]1CCC  1.3 ± 0.6
CC/C(C)=C1/SC1CC  4.2 ± 0.6

C=C=C(C)C(N)=O  0.0
C#CC(C)C(N)=O  4.3 ± 0.5
C=C=C(C)C(=N)O  13.0 ± 0.5
C#C/C(C)=C(/N)O  20.1 ± 0.5

O=C(F)CSC(=O)O  0.0
O=C(O)OCC(F)=S  18.1 ± 0.6
O=C(O)OC1(F)CS1  23.7 ± 0.6
O=C(O)OC(=S)CF  24.5 ± 0.6
C=C(F)SOC(=O)O  39.1 ± 0.6

C=C(C)C1CCCC1=O  0.0
C=CCC(=O)C=C(C)C  15.3 ± 0.4
C=C(C)[C@H]1C(=O)C[C@H]1C  19.4 ± 0.4
C=CC/C(O)=C/C(=C)C  24.6 ± 0.4
C=C(C)[C@H]1C[C@@H]2C[C@@]21O  43.5 ± 0.4

CC(C)=C1[C@@]2(C)CC[C@@]12N  0.0
C=C(C)C1=C(C)C1(N)CC  4.5 ± 0.7
C=C1C(=C(C)C)C1(N)CC  6.4 ± 0.7

CC(F)C(=O)CS  0.0
CSCC(=O)CF  4.0 ± 0.5
CSC/C(O)=C\F  14.4 ± 0.5